Calculated reactions and barriers (electronic energies, gas phase; products apart; closed-shell steps only)

reactant: CC(=O)O/C=C\N(C)C[C:1]([CH3:2])=[CH2:3]
product: CC(=O)O/C=C\N(C)C[C:1]#[CH:3].[CH4:2]
bonds: broken C1–C2, C3–H4; formed C2–H4
reaction energy: +35.2 ± 0.8 kcal/mol
barrier: 120.9 ± 0.9 kcal/mol

* * *

reactant: C[N:2](C=[CH2:1])[CH2:3][CH:4]1CC1
product: C/[N:2]=C\[CH3:1].C1C[C:4]1=[CH2:3]
bonds: broken N2–C3, C4–H5; formed C1–H5
reaction energy: +29.4 ± 0.6 kcal/mol
barrier: 68.8 ± 0.6 kcal/mol

reactant: C=CN(C)C[CH:1]1[CH2:2][CH2:3]1
product: C=CN(C)C[C:1]([CH3:2])=[CH2:3]
bonds: broken C1–H4, C2–C3; formed C2–H4
reaction energy: -8.9 ± 0.6 kcal/mol
barrier: 70.2 ± 2.1 kcal/mol

reactant: C=CN(C)C[CH:1]1[CH2:2][CH2:3]1
product: C=CN(C)C[CH2:1][CH:2]=[CH2:3]
bonds: broken C1–C3, C2–H4; formed C1–H4
reaction energy: -5.3 ± 0.6 kcal/mol
barrier: 72.8 ± 2.1 kcal/mol

* * *

reactant: CN(C=[CH2:1])C[SH:2]
product: C/[N+](=C/[CH3:1])C[S-:2]
bonds: broken S2–H3; formed C1–H3
reaction energy: +17.4 ± 0.5 kcal/mol
barrier: 24.5 ± 0.4 kcal/mol

reactant: C=C[N:1](C)C[SH:2]
product: C=C[NH+:1](C)C[S-:2]
bonds: broken S2–H3; formed N1–H3
reaction energy: +26.9 ± 0.4 kcal/mol
barrier: 35.1 ± 0.4 kcal/mol

reactant: CN(C=[CH2:1])C[SH:2]
product: C/[N+](=C\[CH3:1])C[S-:2]
bonds: broken S2–H3; formed C1–H3
reaction energy: +19.2 ± 0.4 kcal/mol
barrier: 40.0 ± 0.4 kcal/mol

reactant: CN(C=[CH2:1])[CH2:2]S
product: C/[N+]([CH-][CH3:1])=[CH:2]/S
bonds: broken C2–H3; formed C1–H3
reaction energy: +29.8 ± 0.5 kcal/mol
barrier: 49.6 ± 0.4 kcal/mol

reactant: CN(C[SH:3])[CH:2]=[CH2:1]
product: CN1C[S:3][CH2:1][CH2:2]1
bonds: broken S3–H4; formed C1–S3, C2–H4
reaction energy: -12.8 ± 0.4 kcal/mol
barrier: 66.1 ± 2.0 kcal/mol

reactant: C=C[N:1]([CH3:2])[CH2:3][SH:4]
product: C=C[N:1]=[CH2:3].[CH3:2][SH:4]
bonds: broken N1–C2, C3–S4; formed C2–S4
reaction energy: +18.7 ± 0.4 kcal/mol
barrier: 87.6 ± 2.0 kcal/mol

* * *

reactant: CN(/C=[CH:1]/CN)[CH3:2]
product: C/[N+](=C/[CH2:1]CN)[CH2-:2]
bonds: broken C2–H3; formed C1–H3
reaction energy: +27.9 ± 0.5 kcal/mol
barrier: 51.1 ± 0.5 kcal/mol

reactant: CN(C)/C=[CH:1]/C[NH2:2]
product: CN(C)/C=[C-:1]/C[NH3+:2]
bonds: broken C1–H3; formed N2–H3
reaction energy: +69.6 ± 0.5 kcal/mol
barrier: 71.3 ± 0.5 kcal/mol

reactant: CN(C)/[CH:2]=[CH:1]/C[NH2:3]
product: CN(C)[CH:2]1[CH2:1]C[NH:3]1
bonds: broken N3–H4; formed C1–H4, C2–N3
reaction energy: +9.0 ± 0.5 kcal/mol
barrier: 73.5 ± 0.5 kcal/mol

reactant: CN(C)/[CH:2]=[CH:1]/[CH2:3]N
product: CN(C)[C@H:2]1[CH2:1][C@@H:3]1N
bonds: broken C3–H4; formed C1–H4, C2–C3
reaction energy: +10.2 ± 0.5 kcal/mol
barrier: 75.3 ± 0.5 kcal/mol

* * *

reactant: CN(/C=[CH:1]/C#N)C[SH:2]
product: C/[N+](=C/[CH2:1]C#N)C[S-:2]
bonds: broken S2–H3; formed C1–H3
reaction energy: +27.1 ± 0.6 kcal/mol
barrier: 28.9 ± 0.6 kcal/mol

reactant: C[N:1](/C=C/C#N)C[SH:2]
product: C[NH+:1](/C=C/C#N)C[S-:2]
bonds: broken S2–H3; formed N1–H3
reaction energy: +35.8 ± 0.6 kcal/mol
barrier: 40.9 ± 0.6 kcal/mol

reactant: CN(/C=[CH:1]/C#N)C[SH:2]
product: C/[N+](=C\[CH2:1]C#N)C[S-:2]
bonds: broken S2–H3; formed C1–H3
reaction energy: +31.1 ± 0.6 kcal/mol
barrier: 48.0 ± 0.6 kcal/mol

* * *

reactant: C[N:1](/C=C/N)C[SH:2]
product: C[NH+:1](/C=C/N)C[S-:2]
bonds: broken S2–H3; formed N1–H3
reaction energy: +21.5 ± 0.5 kcal/mol
barrier: 32.9 ± 0.5 kcal/mol

reactant: CN(/C=[CH:1]/N)C[SH:2]
product: C/[N+](=C\[CH2:1]N)C[S-:2]
bonds: broken S2–H3; formed C1–H3
reaction energy: +22.3 ± 0.5 kcal/mol
barrier: 39.9 ± 0.5 kcal/mol

reactant: CN(C[SH:3])/[CH:2]=[CH:1]/N
product: CN1C[S:3][CH:1](N)[CH2:2]1
bonds: broken S3–H4; formed C1–S3, C2–H4
reaction energy: -15.1 ± 0.5 kcal/mol
barrier: 43.6 ± 0.6 kcal/mol

reactant: CN(CS)/[CH:1]=C/[NH2:2]
product: CN(CS)[CH2:1]C=[NH:2]
bonds: broken N2–H3; formed C1–H3
reaction energy: -1.0 ± 0.5 kcal/mol
barrier: 65.1 ± 0.5 kcal/mol

* * *

reactant: CN(/C=[CH:1]/c1cccs1)C[SiH3:2]
product: C/[N+](=C/[CH2:1]c1cccs1)C[SiH2-:2]
bonds: broken Si2–H3; formed C1–H3
reaction energy: +40.6 ± 0.8 kcal/mol
barrier: 49.9 ± 0.8 kcal/mol

reactant: [SiH3]C[N:2](/C=[CH:1]/c1cccs1)[CH3:3]
product: [SiH3]C/[N:2]=C\[CH:1](c1cccs1)[CH3:3]
bonds: broken N2–C3; formed C1–C3
reaction energy: -4.5 ± 0.8 kcal/mol
barrier: 66.5 ± 2.2 kcal/mol

reactant: C[N:2](/C=[CH:1]/c1cccs1)C[SiH3]
product: C[NH+:2](/C=[C-:1]/c1cccs1)C[SiH3]
bonds: broken C1–H3; formed N2–H3
reaction energy: +58.1 ± 0.8 kcal/mol
barrier: 66.7 ± 0.8 kcal/mol

* * *

reactant: CP(C)C[N:2](C)/C=[CH:1]/P(C)C
product: CP(C)C[NH+:2](C)/C=[C-:1]/P(C)C
bonds: broken C1–H3; formed N2–H3
reaction energy: +59.4 ± 0.8 kcal/mol
barrier: 68.8 ± 0.8 kcal/mol

* * *

reactant: CC(/C=[CH:1]\N(C)CCO)=[CH2:2]
product: CC1=C[CH:1](N(C)CCO)[CH2:2]1
bonds: formed C1–C2
reaction energy: +7.7 ± 0.7 kcal/mol
barrier: 46.5 ± 0.7 kcal/mol

reactant: C=C(C)/[CH:1]=C\[N:2](C)[CH2:3][CH2:4]O
product: C=C(C)[CH2:1]/C=[N:2]/C.O[CH:4]=[CH2:3]
bonds: broken N2–C3, C4–H5; formed C1–H5
reaction energy: +11.5 ± 0.7 kcal/mol
barrier: 56.5 ± 0.7 kcal/mol

reactant: CC(/C=C\[N:1](C)[CH2:2]CO)=[CH2:3]
product: C/C(=C/C=[N:1]/C)[CH2:3][CH2:2]CO
bonds: broken N1–C2; formed C2–C3
reaction energy: -13.4 ± 0.7 kcal/mol
barrier: 59.6 ± 0.7 kcal/mol

reactant: C=C(C)/C=C\N(C)[CH2:1][CH2:2][OH:3]
product: C=C(C)/C=C\N(C)[CH:1]=[CH2:2].[OH2:3]
bonds: broken C1–H4, C2–O3; formed O3–H4
reaction energy: +7.2 ± 0.7 kcal/mol
barrier: 74.6 ± 0.7 kcal/mol

reactant: C=C(C)/[CH:1]=[CH:2]\N(C)CC[OH:3]
product: C=C(C)[CH:1]1[CH2:2]N(C)CC[O:3]1
bonds: broken O3–H4; formed C1–O3, C2–H4
reaction energy: -10.5 ± 0.7 kcal/mol
barrier: 81.2 ± 0.7 kcal/mol